Loss of ethylene: 6 computed examples (gas phase, electronic energies; products apart; closed-shell steps only; machine-learned potential, ±0.6 kcal/mol)

(barrier, reaction energy; kcal/mol)
C=C(C)N(CC)CN>>C=C.C=C(C)NCN  77.9  20.0
C=C(CO)C(S)CC>>C/C(=C/S)CO.C=C  60.7  24.7
CCO/N=C/C(=O)N[SiH3]>>C=C.O=C(/C=N/O)N[SiH3]  68.2  19.9
CCC#CN(O)CC>>C=C.CCC=C=NO  48.8  8.8
CCC#CC(C)(C)CC>>C#CC(C)(C)CC.C=C  114.0  29.6
CC/C=C/C(S)CC>>C=C.CCC/C=C\S  63.9  27.4